Calculated reaction energies (gas phase, electronic energies; products in contact; ±0.8 kcal/mol)

# [O-]CC(Br)Cc1ccccc1
- [Br-].c1ccc(CC2CO2)cc1: reaction energy -22.8 kcal/mol
- OC/C=C/c1ccccc1.[Br-]: reaction energy -32.8 kcal/mol
- OC/C=C\c1ccccc1.[Br-]: reaction energy -38.5 kcal/mol
- O=CCCc1ccccc1.[Br-]: reaction energy -46.6 kcal/mol
- OC[C-](Br)Cc1ccccc1: reaction energy 17.7 kcal/mol
- C=CCc1ccccc1.[O-]Br: reaction energy 30.8 kcal/mol
- BrC1COC1.[c-]1ccccc1: reaction energy 62.9 kcal/mol

# [O-]CC(Br)c1ccc(F)cc1
- Fc1ccc(C2CO2)cc1.[Br-]: reaction energy -23.5 kcal/mol
- OCC(Br)c1[c-]cc(F)cc1: reaction energy 12.2 kcal/mol
- FC1=CC2OCC=C2C=C1.[Br-]: reaction energy -9.7 kcal/mol
- FC12C=CC(=CCO1)C=C2.[Br-]: reaction energy 38.6 kcal/mol

# N#CCC(Br)C[O-]
- N#C/C=C/CO.[Br-]: reaction energy -25.5 kcal/mol
- N#CCCC=O.[Br-]: reaction energy -44.7 kcal/mol
- N#CC[C-](Br)CO: reaction energy 17.1 kcal/mol
- C=CCOC#N.[Br-]: reaction energy -11.5 kcal/mol
- C=CCC#N.[O-]Br: reaction energy 33.1 kcal/mol